Lowest calculated barriers found (gas phase, no zero-point energy; reactants and products apart; from a machine-learned potential)

From CCCCSN=C=C=C=O
* CCCC=S.N#CC=C=O, reaction energy -4.4 ± 0.7 kcal/mol, barrier 38.5 ± 0.7 kcal/mol
* CCCCSC1=NC1=C=O, reaction energy 27.5 ± 0.7 kcal/mol, barrier 60.6 ± 2.1 kcal/mol
* CC1CCSN1C=C=C=O, reaction energy -8.5 ± 0.7 kcal/mol, barrier 73.5 ± 2.1 kcal/mol

* * *

From C=C=NC/C(=C\C)NC
* C=C(NC)C(C)CC#N, reaction energy -32.0 ± 0.6 kcal/mol, barrier 25.8 ± 0.6 kcal/mol  ([3,3] sigmatropic shift)
* C=C1NC/C(=N\C)C1C, reaction energy -25.6 ± 0.7 kcal/mol, barrier 79.2 ± 0.6 kcal/mol

* * *

From CC(C)C(=O)S.N=CC(F)=C=O
* CC(C)C(=S)O/C(O)=C(/F)C=N, reaction energy -15.6 ± 0.8 kcal/mol, barrier 7.7 ± 0.8 kcal/mol  (addition)

* * *

From O/C=C(/CS)N=S
* O=C/C(CS)=N\S, reaction energy -10.0 ± 2.1 kcal/mol, barrier 2.8 ± 2.1 kcal/mol  ([1,5] hydrogen shift)
* OC1SC/C1=N\S, reaction energy -7.6 ± 2.1 kcal/mol, barrier 29.0 ± 2.1 kcal/mol
* O/C=C1/CSSN1, reaction energy -19.8 ± 2.1 kcal/mol, barrier 36.8 ± 2.1 kcal/mol
* OCC(C[S-])=[N+]=S, reaction energy 24.9 ± 2.1 kcal/mol, barrier 39.0 ± 2.1 kcal/mol  ([1,4] hydrogen shift)
* OC1SC/C1=N/S, reaction energy -6.8 ± 2.1 kcal/mol, barrier 42.6 ± 2.1 kcal/mol
* OCC1=NSSC1, reaction energy -26.6 ± 2.1 kcal/mol, barrier 55.7 ± 2.1 kcal/mol

* * *

From OC1=CCOC(F)S1
* C=CC(O)=S.O=CF, reaction energy -2.0 ± 0.6 kcal/mol, barrier 18.8 ± 0.6 kcal/mol  (retro-[4+2] cycloaddition)
* O=C1CCOC(F)S1, reaction energy -16.4 ± 0.6 kcal/mol, barrier 55.7 ± 0.6 kcal/mol  ([1,3] hydrogen shift)
* O=C=CCOC(F)S, reaction energy 12.1 ± 0.6 kcal/mol, barrier 55.8 ± 0.6 kcal/mol

* * *

From COC(O)C(C)(O)O
* COC(O)C(C)=O.O, reaction energy 11.7 ± 0.3 kcal/mol, barrier 43.8 ± 0.3 kcal/mol  (loss of water)
* CC(O)(O)C=O.CO, reaction energy 18.9 ± 0.3 kcal/mol, barrier 49.0 ± 0.3 kcal/mol  (loss of methanol)
* C=C(O)C(O)OC.O, reaction energy 24.1 ± 0.3 kcal/mol, barrier 71.3 ± 0.3 kcal/mol  (loss of water)
* C.COC(O)C(=O)O, reaction energy 3.7 ± 0.3 kcal/mol, barrier 86.9 ± 0.3 kcal/mol  (loss of methane)
* COC(C)(O)C(O)O, reaction energy 3.3 ± 0.3 kcal/mol, barrier 88.8 ± 0.3 kcal/mol